Addition, calculated reaction energy (electronic energies, gas phase; relative to separate molecules; closed-shell steps only; ±0.7 kcal/mol)

reaction energy in kcal/mol
- NC(=O)CCC(=O)O.NO → NC(O)(CCC(=O)O)NO: 1
- CC(=O)NC(N)=O.O → CC(O)(O)NC(N)=O: 3
- NC(=O)CO.Oc1ccccc1 → N/C(=C\O)OC1C=CC=C(O)C1: 44
- CC(=O)NC(F)F.O=CO → CC(=O)N(C(O)O)C(F)F: 2
- C#N.C=C(C)NC(C)=O → C=C(C)NC(=C)OC=N: 17
- NC(=O)CCF.P → NC(CCF)OP: -1